Calculated relative energies of isomers, kcal/mol (electronic energies, gas phase; best shapes found)

| isomer | energy |
|---|---|
| N#CC(Cl)(Cl)CC=O | 0.0 |
| N=C(Cl)/C(Cl)=C\C=O | 5.0 ± 0.6 |
| Cl[C@]12C=CO[C@@]1(Cl)N2 | 20.1 ± 0.6 |
| O=CCC1(Cl)N=C1Cl | 27.4 ± 0.6 |
| O=CCC1=NC1(Cl)Cl | 28.4 ± 0.6 |
| C=COC1(Cl)N=C1Cl | 44.3 ± 0.6 |

---

| isomer | energy |
|---|---|
| CP(C)C(O)C=S | 0.0 |
| CP(C)COC=S | 1.3 ± 0.5 |
| CP(C)[C@H]1O[C@@H]1S | 16.0 ± 0.5 |

---

| isomer | energy |
|---|---|
| O=C(F)Cc1ccc(C(F)(F)F)cc1 | 0.0 |
| O=C(CF)c1ccc(C(F)(F)F)cc1 | 17.5 ± 1.0 |
| O=CC(F)c1ccc(C(F)(F)F)cc1 | 21.6 ± 1.0 |
| F[C@H]1O[C@H]1c1ccc(C(F)(F)F)cc1 | 35.4 ± 1.0 |

---

| isomer | energy |
|---|---|
| CC/C(=C(\C)F)C1CS1 | 0.0 |
| CC/C(CC=S)=C(\C)F | 2.4 ± 0.6 |
| C=C(S)/C(CC)=C(/C)F | 3.1 ± 0.6 |
| C/C(F)=C1\CCC1CS | 8.5 ± 0.6 |

---

| isomer | energy |
|---|---|
| CC(C)(CO)C(=O)Cl | 0.0 |
| CC(C)(Cl)C(=O)CO | 5.8 ± 0.6 |
| CC(C)(Cl)/C(O)=C\O | 20.3 ± 0.6 |
| CC(C)(Cl)C1(O)CO1 | 23.7 ± 0.6 |

---

| isomer | energy |
|---|---|
| CC(=O)CCC(=O)C(N)=O | 0.0 |
| CC(=O)C[C@H]1O[C@@H]1C(N)=O | 24.8 ± 0.7 |
| C/C(O)=C/[C@H]1O[C@@H]1C(N)=O | 30.7 ± 0.7 |
| C=C(O)C[C@H]1O[C@@H]1C(N)=O | 35.2 ± 0.7 |
| CC(=O)C[C@H]1O[C@@H]1C(=N)O | 37.9 ± 0.7 |
| CC(=O)CC1O/C1=C(\N)O | 61.3 ± 0.7 |

---

| isomer | energy |
|---|---|
| C/C(=C/O)NC=O | 0.0 |
| C/C(=C\O)NC=O | 5.5 ± 0.5 |
| C=C(C=O)NCO | 15.8 ± 0.5 |
| C=C1NCOC1O | 19.4 ± 0.5 |
| OCC1=COCN1 | 27.6 ± 0.5 |
| C[C@]12NCO[C@H]1O2 | 28.2 ± 0.5 |

---

| isomer | energy |
|---|---|
| CC[C@]1(C)OCCO[C@H]1O | 0.0 |
| CC[C@@H](C)[C@H](O)OCC=O | 4.9 ± 0.4 |
| C=CO[C@@H](O)[C@@](C)(O)CC | 7.0 ± 0.4 |
| CCC(C)(C=O)OCCO | 9.2 ± 0.4 |
| CCC(C)([C]O)OCCO | 60.2 ± 0.4 |

---

| isomer | energy |
|---|---|
| CC(=O)OC(F)C=N | 0.0 |
| CC(=O)/N=C/C(O)F | 2.9 ± 0.6 |
| CC(=O)N[C@H]1O[C@H]1F | 9.6 ± 0.6 |
| C/C(O)=N\[C@H]1O[C@H]1F | 22.2 ± 0.6 |
| C=C(O)N[C@H]1O[C@H]1F | 32.7 ± 0.6 |

---

| isomer | energy |
|---|---|
| N[C@]1(NP)C[C@H](Cl)CS1 | 0.0 |
| N/C(CC(Cl)CS)=N\P | 0.9 ± 0.6 |
| N/C(=C\C(Cl)CS)NP | 9.0 ± 0.6 |
| N/C(CC(Cl)CS)=[NH+]/[PH-] | 22.5 ± 0.6 |